Computed reactions and their energies (gas phase, no zero-point energy; reactants and products apart; closed-shell steps only; ±2 kJ/mol)

C/C(CO)=N/C(C)F
* C/C=N/C(C)=C/O.F, reaction energy 43 kJ/mol  (loss of hydrogen fluoride)
* C=C/N=C(/C)CO.F, reaction energy 72 kJ/mol  (loss of hydrogen fluoride)
* C[C@H](F)N[C@@]1(C)CO1, reaction energy 38 kJ/mol
* C=C(C)/N=C(/C)F.O, reaction energy 13 kJ/mol  (loss of water)
* C=C(C)/N=C(\C)F.O, reaction energy 13 kJ/mol  (loss of water)
C/C(Br)=C/C#CCO
* Br.C=C=CC#CCO, reaction energy 149 kJ/mol  (loss of hydrogen bromide)
* C/C(Br)=C/C=C1\CO1, reaction energy 16 kJ/mol
* CC(Br)C=C=C1CO1, reaction energy 97 kJ/mol
* C=C(Br)C=C=CCO, reaction energy 9 kJ/mol  ([1,5] hydrogen shift)
* C=C=C=CC(C)(O)Br, reaction energy 14 kJ/mol  ([1,5] shift of a group)
C[C@H]1[C@@H]2C=N[C@H]1N=C2
* C#N.CC1C=CN=C1, reaction energy 32 kJ/mol  (retro-[4+2] cycloaddition)
C#CPCOC.CC(S)CNN
* COCP[C@H]1C[C@]1(NN)[C@@H](C)S, reaction energy -132 kJ/mol